Computed reactions, easiest found (electronic energies, gas phase; products apart)

reaction, barrier, reaction energy (kJ/mol)
O=C1OC2CC(Br)=C12>>C=C(Br)C1=COC1=O  107 ± 2  -96 ± 2
O=C1OC2CC(Br)=C12>>O=C=C=C(Br)CC=O  139 ± 2  -86 ± 2
C=C(CCO)C(C)=C=C(C)O>>C=C(C)C(C)=C=C(C)O.C=O  194 ± 2  87 ± 2
C=C(CCO)C(C)=C=C(C)O>>C=C1CCOC1(C)/C=C(/C)O  236 ± 2  -98 ± 2
C=C(CCO)C(C)=C=C(C)O>>CC(O)=C=C(C)C1CCOC1  330 ± 2  -5 ± 2
C=C(CCO)C(C)=C=C(C)O>>C.C=C(CCO)C(C)=C=C=O  419 ± 2  63 ± 2
C=CC(=C)C(=O)NSN>>NSNC(=O)C1=CCC1  177 ± 3  31 ± 3
C=CC(=C)C(=O)NSN>>C=CC(=C)C12N=S1O2.N  199 ± 3  162 ± 3
C=CC(=C)C(=O)NSN>>C=CC(=C)C(N)=O.N=S  281 ± 3  139 ± 9
C=CC(=C)C(=O)NSN>>C=CC=C.NSN=C=O  329 ± 3  81 ± 3